Calculated reaction energies (gas phase, electronic energies; reactants and products apart; closed-shell steps only)

reaction, reaction energy (kJ/mol)
C=C1NC1CO.O=C(Cl)SC=S >> O=C(Cl)S[C@@H](S)CC1=N[C@H]1CO  -114 ± 4
C=C1NC1CO.O=C(Cl)SC=S >> O=C(Cl)S[C@@H](S)CC1=N[C@@H]1CO  -105 ± 4
C=C1NC1CO.O=C(Cl)SC=S >> C=C1[C@@H](CO)N1[C@](O)(Cl)SC=S  -7 ± 4
C=C1NC1CO.O=C(Cl)SC=S >> C=C1NC1COSCSC(=O)Cl  -13 ± 4
C=C1NC1CO.O=C(Cl)SC=S >> OC[C@@H]1N=C1CO[C@@H](Cl)SC=S  17 ± 4
CBC(=C=C=CC)C(C)C >> CBC1=C(/C=C/C)C1(C)C  23 ± 3
NNC(N)=C=O >> N=[NH+]/C(N)=C/[O-]  -19 ± 2
NNC(N)=C=O >> N=C(N)C(N)=O  -308 ± 2
NNC(N)=C=O >> N=N.NC#CO  185 ± 2
C/C(O)=C/C(C)=C(/C)[SiH3] >> CC(=O)/C=C(/C)C(C)[SiH3]  -38 ± 3
C/C(O)=C/C(C)=C(/C)[SiH3] >> CC1=C[C@@](C)(O)[C@]1(C)[SiH3]  48 ± 3
C/C(O)=C/C(C)=C(/C)[SiH3] >> C.C/C([SiH3])=C(\C)C=C=O  77 ± 3
CCCOBr.COC(=S)ON >> CC(COBr)C(=S)ON.CO  11 ± 3
COCC(CN)C1=CC1 >> C=N.COCC=C1CC1  40 ± 3
COCC(CN)C1=CC1 >> C=C(COC)C1=CC1.N  46 ± 3
COCC(CN)C1=CC1 >> C.C=O.N/C=C/C1=CC1  79 ± 3
COCC(CN)C1=CC1 >> C=N.COCCC1=CC1  96 ± 3